Calculated reactions (gas phase, electronic energies; from a machine-learned potential, ±0.6 kcal/mol)

reactant: N=C1[C@@:1](Cl)([OH:2])[C@@:3]12[S:4][C@@H:5]2N
product: N=C([C:1](Cl)=[O:2])/[C:3]([SH:4])=[CH:5]/N
bonds: broken C1-C3, O2-H6, S4-C5; formed S4-H6
barrier: 12.6 kcal/mol

reactant: N=C1[C@:1](O)(Cl)[C@@:2]12[S:3][C@@H:4]2N
product: N=C([C:1](=[OH+])Cl)/[C:2]([S-:3])=[CH:4]\N
bonds: broken C1-C2, S3-C4
barrier: 19.9 kcal/mol

reactant: N=C1[C@]2(S[C@@H]2N)[C@@:1]1([OH:2])[Cl:3]
product: N=C1[C@]2(S[C@@H]2N)[C:1]1=[O:2].[ClH:3]
bonds: broken C1-Cl3, O2-H4; formed Cl3-H4
barrier: 37.5 kcal/mol